Calculated reaction path (gas phase, no zero-point energy; from a machine-learned potential, ±0.02 eV)

C/N=C\COC.[OH-] → C[N-]/C=C/OC.O (hydrogen transfer between molecules)

17
reactant, positions in Å
C 0.360 -1.348 1.085
N 0.963 -2.241 0.406
C 1.483 -1.797 -0.890
C 0.154 0.071 0.677
O -0.739 0.687 1.596
C -1.187 1.918 1.058
H -0.054 -1.639 2.051
H 2.366 -1.168 -0.743
H 1.790 -2.672 -1.461
H 0.752 -1.213 -1.458
H -0.251 0.137 -0.355
H 1.124 0.597 0.685
H -2.017 2.257 1.678
H -1.493 1.791 0.014
H -0.387 2.669 1.098
O -0.872 0.652 -1.954
H -1.409 0.420 -2.717

17
transition state, 0.15 eV above the reactant
C 0.170 -1.350 0.805
N 0.891 -2.237 0.209
C 1.745 -1.698 -0.840
C 0.076 0.070 0.513
O -0.632 0.731 1.577
C -1.092 1.988 1.148
H -0.509 -1.717 1.578
H 2.511 -1.028 -0.430
H 2.250 -2.516 -1.354
H 1.169 -1.116 -1.568
H -0.570 0.238 -0.638
H 1.061 0.540 0.372
H -1.711 2.400 1.947
H -1.665 1.903 0.222
H -0.254 2.675 0.967
O -1.217 0.532 -1.738
H -1.637 -0.292 -1.999

17
product, -0.51 eV relative to the reactant
C -0.233 -0.483 0.351
N 0.080 -1.191 -0.742
C 1.415 -0.946 -1.209
C 0.522 0.406 1.073
O -0.032 1.013 2.220
C -0.491 2.314 1.955
H -1.241 -0.646 0.735
H 2.184 -1.202 -0.458
H 1.611 -1.536 -2.108
H 1.588 0.119 -1.456
H -2.026 -2.258 -2.595
H 1.549 0.678 0.867
H -0.875 2.731 2.890
H -1.288 2.307 1.204
H 0.317 2.955 1.583
O -1.559 -2.875 -2.031
H -0.936 -2.267 -1.510

Changing bonds at start, saddle and product (Å; atoms numbered as listed): C4–H11 1.11, 1.33, 5.20; H11–O16 1.79, 1.31, 0.96